[1,3] hydrogen shift, calculated barrier and reaction energy (electronic energies, gas phase; closed-shell steps only; ±0.6 kcal/mol)

(barrier, reaction energy; kcal/mol)
CN1C[C@@H](P)CN[C@]1(O)S | CN1C[C@@H](P)C[NH2+][C@]1(O)[S-] | 29 | 10
CS(=O)[SiH2]CC(F)(F)F | C[S+](O)[SiH-]CC(F)(F)F | 35 | 19
C=C([O-])NC(C)=O | C=C([O-])/N=C(\C)O | 43 | 18
C=C([O-])NC(C)=O | CC(=O)/N=C(/C)[O-] | 44 | -14
C=C(C)C(P)=C=C(C)C | C=C(C)C(=P)C=C(C)C | 45 | -11
CSN(S)CNS | C[SH+]N([S-])CNS | 48 | 40
COCC[SiH2]S(C)(=O)=O | COCC[SiH]=S(C)(=O)O | 49 | 37
CN(C)C[SiH2]S(C)(=O)=O | CN(C)C[SiH]=S(C)(=O)O | 51 | 34
O=[N+]([O-])[SiH2]CF | [O-]/[N+](O)=[SiH]/CF | 52 | 29
CS(=O)(=O)[SiH2]CC1CCC1 | C=S(=O)(O)[SiH2]CC1CCC1 | 58 | 43
CS(=O)(=O)[SiH2]Cc1cccs1 | C=S(=O)(O)[SiH2]Cc1cccs1 | 60 | 44
C/C(O)=C(/C)F | CC(=O)C(C)F | 60 | -12
C#C[SiH2]C | C=C=[SiH]C | 64 | 23
CS(=O)(=O)C[SiH2]CF | C=S(=O)(O)C[SiH2]CF | 65 | 48
CN(C)C[SiH2]C(=O)O | CN(C)C[SiH]=C(O)O | 66 | 44
CC1=NCC=C1O | CC1=NCCC1=O | 67 | -9
C[SiH2]CC(C)=O | C=C(O)C[SiH2]C | 68 | 13
CC(=O)CC[SiH2]C1CC1 | C/C(O)=C\C[SiH2]C1CC1 | 69 | 11
CC(=O)[SiH2]CN | C=C(O)[SiH2]CN | 69 | 8
CC/C=N/[Si](F)(Cl)CP | C/C=C/N[Si](F)(Cl)CP | 69 | -1
C=C(N)[C@@]1(CO)[C@H](C)[C@]1(O)F | CC(=N)[C@@]1(CO)[C@H](C)[C@]1(O)F | 70 | 0
CC(=O)N(N)CF | CC(=O)N([NH3+])[CH-]F | 71 | 70
C=C1C(=O)C(C)CCCP1Cl | C=C1C(O)=C(C)CCCP1Cl | 74 | 10
CC(=O)OC[SiH2]c1ccccc1 | C=C(O)OC[SiH2]c1ccccc1 | 75 | 26
CC(=O)O[SiH2]CCC#N | C=C(O)O[SiH2]CCC#N | 77 | 28